Calculated reactions, lowest barriers found (gas phase, no zero-point energy; products apart; closed-shell steps only; from a machine-learned potential)

Reactions of C[C@@H]1CC[C@@H]1CON
→ C=CC.C=CCON: activation energy 70.3 ± 2.1 kcal/mol   reaction energy +21.9 ± 0.6 kcal/mol
→ C[C@@H]1CC[C@@H]1C=O.N: activation energy 75.8 ± 0.6 kcal/mol   reaction energy -33.5 ± 0.6 kcal/mol